Calculated reactions, lowest barriers found (gas phase, no zero-point energy; reactants and products apart; closed-shell steps only; machine-learned potential)

CN/C=C/C(C)CS

| product | barrier (kcal/mol) | reaction energy (kcal/mol) | kind |
|---|---|---|---|
| CN[C@@H]1C[C@H](C)CS1 | 38.3 ± 0.6 | -15.8 ± 0.6 |  |
| C/C=C/CNC.C=S | 48.8 ± 0.6 | 33.7 ± 0.6 |  |
| C/C=C\CNC.C=S | 50.5 ± 0.6 | 35.1 ± 0.6 |  |
| CNC[C@@H]1SC[C@H]1C | 60.8 ± 2.1 | 2.4 ± 0.6 |  |
| C/N=C/CC(C)CS | 66.0 ± 0.6 | -3.6 ± 0.6 | [1,3] hydrogen shift |
| C=S.CC/C=C/NC | 77.5 ± 0.6 | 29.2 ± 0.6 |  |

CN(C)C.NC1NCCS1

| product | barrier (kcal/mol) | reaction energy (kcal/mol) | kind |
|---|---|---|---|
| CNC.CNC1NCCS1 | 88.6 ± 0.7 | 2.8 ± 0.7 |  |

CSCO[C@H]1[C@@H]2C[C@@H]21

| product | barrier (kcal/mol) | reaction energy (kcal/mol) | kind |
|---|---|---|---|
| C=C/C=C/OCSC | 38.8 ± 0.6 | -32.3 ± 0.6 |  |
| CSC[C@@H]1C[C@@H]1C=O | 67.8 ± 2.1 | -43.3 ± 0.6 |  |
| CSCOCC1C=C1 | 74.4 ± 0.6 | 6.4 ± 0.6 |  |

FC#CS

| product | barrier (kcal/mol) | reaction energy (kcal/mol) | kind |
|---|---|---|---|
| FC1=CS1 | 47.1 ± 0.3 | 6.8 ± 0.3 |  |

O=P(O)(O)O.OOCB(O)O

| product | barrier (kcal/mol) | reaction energy (kcal/mol) | kind |
|---|---|---|---|
| OOCB(O)OP(O)(O)(O)O | 5.5 ± 0.8 | 4.8 ± 0.8 | addition |

C=CC=C=C(C)C(=C)F

| product | barrier (kcal/mol) | reaction energy (kcal/mol) | kind |
|---|---|---|---|
| C=C/C=C1/CC(F)=C1C | 37.2 ± 0.6 | -6.1 ± 0.6 | ring closure (ring of 4) |
| C=C(F)/C(C)=C1\C=CC1 | 38.4 ± 0.6 | -4.3 ± 0.6 | ring closure (ring of 4) |
| CC1=C2C=CCCC12F | 43.5 ± 0.7 | 3.1 ± 0.6 |  |
| C=C(F)C(=C)C1=CC1C | 58.8 ± 0.7 | 18.5 ± 0.6 |  |
| C=C(F)C/C=C\C#CC | 61.5 ± 0.6 | 0.4 ± 0.6 | [1,5] shift of a group |
| C=CC1=CC(C)=C(F)C1 | 68.4 ± 0.6 | -30.9 ± 0.6 |  |